Easiest reactions found, calculated (electronic energies, gas phase; products apart; closed-shell steps only)

Start: CNC(=N)C(C)OC

| product | barrier (kJ/mol) | reaction energy (kJ/mol) |
|---|---|---|
| C/N=C(/N)C(C)OC | 205 ± 2 | 14 ± 2 |
| C/C=C(/N)NC.C=O | 264 ± 2 | 102 ± 2 |
| CN/C(N)=C(/C)OC | 277 ± 2 | 60 ± 2 |
| CN.COC(C)C#N | 280 ± 2 | 74 ± 2 |
| C[NH2+]/C([NH-])=C(/C)OC | 332 ± 2 | 215 ± 2 |
| CC(O)C(=N)N(C)C | 337 ± 2 | 0 ± 2 |

Start: C=C1N=C(CC)CN1N

| product | barrier (kJ/mol) | reaction energy (kJ/mol) |
|---|---|---|
| CCc1cn(N)c(C)n1 | 240 ± 3 | -87 ± 3 |
| C=C1[N-]/C(=C\C)C[NH+]1N | 369 ± 3 | 162 ± 3 |
| CC1=NC2(CC2)CN1N | 384 ± 3 | 28 ± 3 |
| CCC12CN(N1)C(C)=N2 | 409 ± 3 | 128 ± 3 |

Start: C=C1CP[C@@H](C)C[C@H]1CO

| product | barrier (kJ/mol) | reaction energy (kJ/mol) |
|---|---|---|
| C=C1CPC(C)CC1=C.O | 298 ± 3 | 38 ± 3 |
| C[C@H]1C[C@H]2CO[C@@]2(C)CP1 | 302 ± 3 | 27 ± 3 |
| C=C(C=P)C(CO)CCC | 314 ± 9 | 92 ± 3 |
| C=C(C/P=C/C)C(C)CO | 408 ± 3 | 86 ± 3 |
| C=C1CCC(C)PC1.C=O | 408 ± 3 | 78 ± 3 |

Start: C=C1O[C@@H](Cl)C[C@@H]1/C=C/C

| product | barrier (kJ/mol) | reaction energy (kJ/mol) |
|---|---|---|
| C=C[C@H]1[C@H]2C[C@H](Cl)O[C@]21C | 262 ± 3 | 48 ± 3 |
| C[C@@H]1C[C@@]23O[C@@H](Cl)C[C@@H]2[C@@H]13 | 272 ± 3 | 80 ± 3 |
| C#COC(Cl)C/C=C/CC | 328 ± 3 | 199 ± 3 |

Start: C=C1[C@@H](CC)[C@@]1(N)OC

| product | barrier (kJ/mol) | reaction energy (kJ/mol) |
|---|---|---|
| C=C1C(=N)C1CC.CO | 259 ± 3 | 103 ± 3 |
| C=C.COC1(N)C=C1C | 283 ± 3 | 139 ± 3 |

Start: N#CC1=NNCS1

| product | barrier (kJ/mol) | reaction energy (kJ/mol) |
|---|---|---|
| N#CC1[N-][NH+]=CS1 | 255 ± 2 | 98 ± 2 |
| N#CC1=[NH+][N-]CS1 | 263 ± 2 | 83 ± 2 |
| N#C[C-]1N=NC[SH+]1 | 265 ± 2 | 186 ± 2 |

Start: C=C1/C(=C/F)C(=O)CC12NO2

| product | barrier (kJ/mol) | reaction energy (kJ/mol) |
|---|---|---|
| C=C=C1C(=O)CC(=O)NC1F | 228 ± 3 | -243 ± 3 |
| C=C1C(NO)=CC(=O)/C1=C\F | 244 ± 3 | -63 ± 3 |

Start: C=CP(CO)C(F)=C=CF

| product | barrier (kJ/mol) | reaction energy (kJ/mol) |
|---|---|---|
| C=C/P=C(F)/C=C\F.C=O | 123 ± 3 | -5 ± 3 |
| C/C=P/C(F)=C=CF.C=O | 161 ± 3 | 70 ± 3 |
| C[C@@H]1P(CO)[C@]1(F)C#CF | 214 ± 3 | 56 ± 3 |